Isomers by computed energy, kcal/mol (electronic energies, gas phase; best shapes found; from a machine-learned potential, ±0.6 kcal/mol)

| isomer | energy |
|---|---|
| COC(=O)C(O)(O)CC(=O)O | 0.0 |
| COC1(O)OC(=O)CC1(O)O | 10.2 |
| COC(=O)C(O)(O)C=C(O)O | 23.6 |
| COC1(O)OC(O)=CC1(O)O | 33.0 |

| isomer | energy |
|---|---|
| NCCc1c[nH]c(OCl)n1 | 0.0 |
| NCCC1=NC(OCl)=NC1 | 7.3 |
| NCCC1C=NC(OCl)=N1 | 11.7 |
| NC/C=C1\CN=C(OCl)N1 | 14.4 |
| N[C@@H]1C[C@]12CNC(OCl)=N2 | 22.0 |

| isomer | energy |
|---|---|
| CC(=O)NCC(O)(O)C=O | 0.0 |
| CC1=NCC(O)(O)C(O)O1 | 7.5 |
| C[C@@]1(O)NC[C@](O)(C=O)O1 | 12.4 |
| CC(=O)N1CC(O)(O)C1O | 13.6 |
| C/C(O)=N\CC(O)(O)C=O | 15.0 |
| C=C(O)NCC(O)(O)C=O | 28.9 |

| isomer | energy |
|---|---|
| O=N[C@@H]1[C@H](F)CCN1O | 0.0 |
| CCC(F)/C(N=O)=N\O | 1.7 |
| CCC(F)C(N=O)N=O | 18.8 |

| isomer | energy |
|---|---|
| CCC(S)CNC(C)=O | 0.0 |
| CCC(CN)SC(C)=O | 8.7 |
| CC[C@@H]1CN[C@@](C)(O)S1 | 9.5 |
| CCC(S)C/N=C(/C)O | 14.4 |

| isomer | energy |
|---|---|
| CC1=NC(C)CCS1 | 0.0 |
| C=C1NC(C)CCS1 | 10.8 |
| C=CC(C)NC(C)=S | 11.6 |
| C=CCCSC(C)=N | 18.9 |
| C=CC(C)/N=C(/C)S | 21.9 |
| C/C=N/C(C)CC=S | 24.3 |
| C=CSC(C)/N=C/C | 27.4 |